Computed reactions and their energies (electronic energies, gas phase; products apart; closed-shell steps only; machine-learned potential, ±3 kJ/mol)

From COC(CO)CNCCN
- C=CN.COC(CN)CO: energy change 57 kJ/mol
- C=C(CNCCN)OC.O: energy change 30 kJ/mol
- CO.NCCNC/C=C\O: energy change 71 kJ/mol
- C=NCC(CO)OC.CN: energy change 85 kJ/mol
- C=O.COCCNCCN: energy change 94 kJ/mol